Easiest reactions found, calculated (electronic energies, gas phase; reactants and products apart; closed-shell steps only)

Reactant: CC(=O)C(=O)CB(O)O
Product: C=C1OC1(C)OB(O)O
Barrier: 37.4 ± 0.6 kcal/mol
Reaction energy: +15.9 ± 0.6 kcal/mol

Reactant: CC(=O)C(=O)CB(O)O
Product: CC1(O)O/C1=C/B(O)O
Barrier: 51.8 ± 0.6 kcal/mol
Reaction energy: +36.0 ± 0.6 kcal/mol

Reactant: CC(=O)C(=O)CB(O)O
Product: CC1(O)OB(O)CC1=O
Barrier: 52.1 ± 0.6 kcal/mol
Reaction energy: +2.5 ± 0.6 kcal/mol

Reactant: CC(=O)C(=O)CB(O)O
Product: CC(=O)/C(O)=C/B(O)O
Barrier: 68.0 ± 0.6 kcal/mol
Reaction energy: -0.1 ± 0.6 kcal/mol

Reactant: CC(=O)C(=O)CB(O)O
Product: C=C(O)C(=O)CB(O)O
Barrier: 76.8 ± 0.6 kcal/mol
Reaction energy: +7.3 ± 0.6 kcal/mol

Reactant: CC(=O)C(=O)CB(O)O
Product: C.O=C1CB(O)OC1=O
Barrier: 84.5 ± 0.7 kcal/mol
Reaction energy: +10.9 ± 0.6 kcal/mol

* * *

Reactant: C/C=C\OCNC
Product: C=NC.CCC=O
Barrier: 32.4 ± 0.5 kcal/mol
Reaction energy: +2.8 ± 0.5 kcal/mol

Reactant: C/C=C\OCNC
Product: C/C=C\O.C=NC
Barrier: 43.5 ± 0.5 kcal/mol
Reaction energy: +11.3 ± 0.5 kcal/mol

Reactant: C/C=C\OCNC
Product: CNCC(C)C=O
Barrier: 45.2 ± 0.5 kcal/mol
Reaction energy: -16.1 ± 0.5 kcal/mol

Reactant: C/C=C\OCNC
Product: CCC1CNCO1
Barrier: 91.8 ± 0.5 kcal/mol
Reaction energy: -19.9 ± 0.5 kcal/mol

* * *

Reactant: C#CSC(C)CC
Product: C/C=C/C.C=C=S
Barrier: 41.4 ± 0.5 kcal/mol
Reaction energy: +9.3 ± 0.5 kcal/mol

Reactant: C#CSC(C)CC
Product: C=C=S.C=CCC
Barrier: 42.1 ± 0.5 kcal/mol
Reaction energy: +11.8 ± 0.5 kcal/mol

Reactant: C#CSC(C)CC
Product: C/C=C\C.C=C=S
Barrier: 42.4 ± 0.5 kcal/mol
Reaction energy: +10.4 ± 0.5 kcal/mol

Reactant: C#CSC(C)CC
Product: C#CS.C=CCC
Barrier: 63.8 ± 0.5 kcal/mol
Reaction energy: +27.6 ± 0.5 kcal/mol

* * *

Reactant: C=CCC(=O)C(=O)C[SiH3]
Product: C=C/C=C(/O[SiH3])C(=C)O
Barrier: 50.5 ± 0.7 kcal/mol
Reaction energy: -3.8 ± 0.7 kcal/mol

Reactant: C=CCC(=O)C(=O)C[SiH3]
Product: C=C/C=C1/OC1(O)C[SiH3]
Barrier: 55.1 ± 0.6 kcal/mol
Reaction energy: +31.9 ± 0.6 kcal/mol

Reactant: C=CCC(=O)C(=O)C[SiH3]
Product: C=CCC(=O)C1(O)C[SiH2]1
Barrier: 58.2 ± 0.6 kcal/mol
Reaction energy: +22.5 ± 0.6 kcal/mol

Reactant: C=CCC(=O)C(=O)C[SiH3]
Product: C=CCC(=[OH+])C(=O)C[SiH2-]
Barrier: 59.8 ± 2.1 kcal/mol
Reaction energy: +54.3 ± 2.1 kcal/mol

Reactant: C=CCC(=O)C(=O)C[SiH3]
Product: C=CCC(=O)C=O.C=[SiH2]
Barrier: 64.7 ± 0.6 kcal/mol
Reaction energy: +51.6 ± 0.6 kcal/mol

Reactant: C=CCC(=O)C(=O)C[SiH3]
Product: O=C1CCC[SiH2]CC1=O
Barrier: 68.4 ± 0.6 kcal/mol
Reaction energy: -23.6 ± 0.6 kcal/mol

* * *

Reactant: C[C@H]1[C@H]2COC[C@]1(C)O2
Product: C/C=C(/C)COCC=O
Barrier: 58.6 ± 0.5 kcal/mol
Reaction energy: +2.7 ± 0.4 kcal/mol

Reactant: C[C@H]1[C@H]2COC[C@]1(C)O2
Product: C/C=C\COCC(C)=O
Barrier: 61.7 ± 0.4 kcal/mol
Reaction energy: -0.8 ± 0.4 kcal/mol

Reactant: C[C@H]1[C@H]2COC[C@]1(C)O2
Product: CC1=COC[C@@H](O)[C@@H]1C
Barrier: 64.2 ± 0.4 kcal/mol
Reaction energy: -15.8 ± 0.4 kcal/mol

Reactant: C[C@H]1[C@H]2COC[C@]1(C)O2
Product: C[C@H]1C=COC[C@]1(C)O
Barrier: 67.1 ± 0.4 kcal/mol
Reaction energy: -17.3 ± 0.4 kcal/mol

* * *

Reactant: O=C(COCO)NCO
Product: C=O.O=C(CO)NCO
Barrier: 50.1 ± 0.6 kcal/mol
Reaction energy: +16.9 ± 0.6 kcal/mol

Reactant: O=C(COCO)NCO
Product: C=NC(=O)COCO.O
Barrier: 61.2 ± 0.6 kcal/mol
Reaction energy: +29.2 ± 0.6 kcal/mol

Reactant: O=C(COCO)NCO
Product: C=O.NC(=O)COCO
Barrier: 66.8 ± 0.6 kcal/mol
Reaction energy: +19.4 ± 0.6 kcal/mol

Reactant: O=C(COCO)NCO
Product: OCOCC1(O)NCO1
Barrier: 67.1 ± 0.6 kcal/mol
Reaction energy: +30.3 ± 0.6 kcal/mol

Reactant: O=C(COCO)NCO
Product: C=N.O=C(O)COCO
Barrier: 70.9 ± 0.6 kcal/mol
Reaction energy: +22.6 ± 0.7 kcal/mol

Reactant: O=C(COCO)NCO
Product: COCO.O=C1NCO1
Barrier: 104.0 ± 0.7 kcal/mol
Reaction energy: +27.3 ± 0.6 kcal/mol

* * *

Reactant: C#CCCC(=O)C(=O)CCN
Product: C#CCCC1(O)NCCC1=O
Barrier: 37.4 ± 0.8 kcal/mol
Reaction energy: -4.9 ± 0.8 kcal/mol

Reactant: C#CCCC(=O)C(=O)CCN
Product: NCCC1(O)C=C=CCC1=O
Barrier: 57.4 ± 0.8 kcal/mol
Reaction energy: +13.2 ± 0.8 kcal/mol

Reactant: C#CCCC(=O)C(=O)CCN
Product: C#CCC/C(O)=C(\[O-])CC=[NH2+]
Barrier: 58.3 ± 2.1 kcal/mol
Reaction energy: +52.6 ± 2.2 kcal/mol

Reactant: C#CCCC(=O)C(=O)CCN
Product: C#CC/C=C(\O)C(=O)CCN
Barrier: 74.8 ± 0.8 kcal/mol
Reaction energy: +6.2 ± 0.8 kcal/mol

Reactant: C#CCCC(=O)C(=O)CCN
Product: C#CCCC(=O)NCCC=O
Barrier: 77.2 ± 0.8 kcal/mol
Reaction energy: -13.7 ± 0.8 kcal/mol

Reactant: C#CCCC(=O)C(=O)CCN
Product: C=C1CC1C(=O)C(=O)CCN
Barrier: 84.4 ± 0.8 kcal/mol
Reaction energy: +3.8 ± 0.8 kcal/mol

Reactant: C#CCCC(=O)C(=O)CCN
Product: NCCC(=O)C1=CCC=CO1
Barrier: 86.2 ± 0.8 kcal/mol
Reaction energy: -21.3 ± 0.8 kcal/mol

Reactant: C#CCCC(=O)C(=O)CCN
Product: C#CCC.O=C1CCNC1=O
Barrier: 97.0 ± 0.8 kcal/mol
Reaction energy: -2.5 ± 0.8 kcal/mol

Reactant: C#CCCC(=O)C(=O)CCN
Product: C#CCCC(=O)C(C)=O.C=N
Barrier: 101.9 ± 0.8 kcal/mol
Reaction energy: +22.1 ± 0.8 kcal/mol

* * *

Reactant: CC(C)(C)C=O.NNC(P)Br
Product: CC(C)(C)[C@H](O)P[C@H](Br)NN
Barrier: 38.3 ± 0.8 kcal/mol
Reaction energy: -13.7 ± 0.8 kcal/mol

Reactant: CC(C)(C)C=O.NNC(P)Br
Product: CC(C)(C)COPC(Br)NN
Barrier: 51.2 ± 0.8 kcal/mol
Reaction energy: -21.5 ± 0.8 kcal/mol

Reactant: CC(C)(C)C=O.NNC(P)Br
Product: CC(C)C.O=CNNC(P)Br
Barrier: 86.9 ± 0.8 kcal/mol
Reaction energy: -8.2 ± 0.8 kcal/mol

* * *

Reactant: BNC[C@H](C)[C@@H](Cl)[C@H](C)OC
Product: BNC/C(C)=C\C(C)OC.Cl
Barrier: 56.8 ± 0.8 kcal/mol
Reaction energy: +15.5 ± 0.8 kcal/mol

Reactant: BNC[C@H](C)[C@@H](Cl)[C@H](C)OC
Product: BNC.C=C[C@@H](Cl)[C@H](C)OC
Barrier: 85.8 ± 2.1 kcal/mol
Reaction energy: +25.0 ± 0.8 kcal/mol

Reactant: BNC[C@H](C)[C@@H](Cl)[C@H](C)OC
Product: BN=C.CC[C@@H](Cl)[C@H](C)OC
Barrier: 110.6 ± 0.8 kcal/mol
Reaction energy: +28.9 ± 0.8 kcal/mol

* * *

Reactant: CCOC(=O)O.C[SiH2]/C=N/P
Product: CCOC(=O)OC(NP)[SiH2]C
Barrier: 7.4 ± 0.8 kcal/mol
Reaction energy: -15.7 ± 0.8 kcal/mol

Reactant: CCOC(=O)O.C[SiH2]/C=N/P
Product: CCOC(O)(O)C(N=P)[SiH2]C
Barrier: 44.4 ± 0.8 kcal/mol
Reaction energy: +4.9 ± 0.8 kcal/mol

* * *

Reactant: NOC1(Cl)CSN1N
Product: Cl.NOC1=CSN1N
Barrier: 25.1 ± 0.6 kcal/mol
Reaction energy: +31.1 ± 0.6 kcal/mol

Reactant: NOC1(Cl)CSN1N
Product: Cl.NOC1=NNSC1
Barrier: 28.0 ± 2.1 kcal/mol
Reaction energy: -5.8 ± 0.6 kcal/mol

* * *

Reactant: N#CCC(=O)C(=O)CN
Product: N#C/C=C1/OC1(O)CN
Barrier: 47.0 ± 0.6 kcal/mol
Reaction energy: +26.7 ± 0.6 kcal/mol

Reactant: N#CCC(=O)C(=O)CN
Product: N#CC/C(O)=C(\[O-])C=[NH2+]
Barrier: 51.8 ± 0.7 kcal/mol
Reaction energy: +20.4 ± 0.6 kcal/mol

Reactant: N#CCC(=O)C(=O)CN
Product: N#C/C=C(\O)C(=O)CN
Barrier: 68.2 ± 0.6 kcal/mol
Reaction energy: -1.3 ± 0.6 kcal/mol

Reactant: N#CCC(=O)C(=O)CN
Product: N#CCC(=O)/C(O)=C\N
Barrier: 73.8 ± 0.6 kcal/mol
Reaction energy: -4.5 ± 0.6 kcal/mol

Reactant: N#CCC(=O)C(=O)CN
Product: N=C=CC(=O)C(=O)CN
Barrier: 81.0 ± 0.6 kcal/mol
Reaction energy: +16.5 ± 0.6 kcal/mol